Computed reactions, easiest found (gas phase, no zero-point energy; products apart; ±0.03 eV)

reactant: C=N[C@@](O)([SiH3])[C@@H](N)/C=N/C
product: C/N=C/[C@@H]1NCN[C@@]1(O)[SiH3]
barrier: 2.31 eV
reaction energy: -0.28 eV

reactant: C=N[C@@](O)([SiH3])[C@@H](N)/C=N/C
product: C=NC(O)([SiH3])/C(N)=C\NC
barrier: 3.01 eV
reaction energy: 0.23 eV

---

reactant: C=C1N=C(C)[C@@H](S)O[C@@H]1C
product: C=C(/N=C(/C)C=S)C(C)O
barrier: 1.68 eV
reaction energy: 0.61 eV

reactant: C=C1N=C(C)[C@@H](S)O[C@@H]1C
product: CC1=N[C@@]2(C)S[C@H]2O[C@@H]1C
barrier: 1.89 eV
reaction energy: -0.12 eV

reactant: C=C1N=C(C)[C@@H](S)O[C@@H]1C
product: CC1=NC(C)=C(S)OC1C
barrier: 2.70 eV
reaction energy: -0.19 eV

reactant: C=C1N=C(C)[C@@H](S)O[C@@H]1C
product: C/C=C(C)/N=C(/C)C(=O)S
barrier: 3.10 eV
reaction energy: -0.09 eV

reactant: C=C1N=C(C)[C@@H](S)O[C@@H]1C
product: C=C1N=C(C)[C@@H](C)O[C@@H]1S
barrier: 4.01 eV
reaction energy: 0.02 eV

---

reactant: C=C(C)NC(=O)N[SiH3]
product: C=C(C)/N=C(/O)N[SiH3]
barrier: 1.94 eV
reaction energy: 0.64 eV

reactant: C=C(C)NC(=O)N[SiH3]
product: C=C(C)N/C(O)=N\[SiH3]
barrier: 1.96 eV
reaction energy: 0.70 eV

reactant: C=C(C)NC(=O)N[SiH3]
product: C=C(C)N.O=C=N[SiH3]
barrier: 2.20 eV
reaction energy: 0.54 eV

reactant: C=C(C)NC(=O)N[SiH3]
product: C=C(C)N=C=O.N[SiH3]
barrier: 2.30 eV
reaction energy: 1.00 eV

reactant: C=C(C)NC(=O)N[SiH3]
product: CC(C)=N.O=C=N[SiH3]
barrier: 2.46 eV
reaction energy: 0.38 eV

reactant: C=C(C)NC(=O)N[SiH3]
product: CC(C)=NC(=O)N[SiH3]
barrier: 2.76 eV
reaction energy: -0.08 eV

reactant: C=C(C)NC(=O)N[SiH3]
product: C=C=C.N=C(O)N[SiH3]
barrier: 3.15 eV
reaction energy: 2.16 eV